Easiest reactions found, calculated (electronic energies, gas phase; reactants and products apart; ±3 kJ/mol)

CSC(=O)CC(C)(N)NO

| product | reaction energy (kJ/mol) | barrier (kJ/mol) | kind |
|---|---|---|---|
| C/C(N)=N\O.C=C(O)SC | 123 | 160 |  |
| CSC(=O)CC(C)(N)[NH2+][O-] | 69 | 200 | [1,2] hydrogen shift |
| CSC(=O)CNC(C)(N)O | -129 | 266 |  |

---

C=CC/C=C/Br.CC#COP

| product | reaction energy (kJ/mol) | barrier (kJ/mol) | kind |
|---|---|---|---|
| C=C=C(OP)C(Br)CCC=C | -142 | 124 | addition |
| C=CCC(CBr)POC#CC | -125 | 126 | addition |
| C=C/C=C\C(Br)/C(C)=C/OP | -217 | 140 | addition |
| C=C/C=C/C(Br)/C(=C/C)OP | -222 | 149 | addition |
| CC#COPC(C)C/C=C/Br | -126 | 279 | addition |